Computed reactions, easiest found (gas phase, no zero-point energy; reactants and products apart; closed-shell steps only)

reaction, reaction energy, barrier (kJ/mol)
CP(C)CC(=O)C(=O)C[SiH3] -> CP(C)CC1O[SiH2]CC1=O | -129 ± 3 | 201 ± 3
CP(C)CC(=O)C(=O)C[SiH3] -> C=C(O)C(=O)C[SiH3].C=PC | 151 ± 3 | 232 ± 3
CP(C)CC(=O)C(=O)C[SiH3] -> CP(C)CC(=O)C1(O)C[SiH2]1 | 89 ± 3 | 246 ± 3
CP(C)CC(=O)C(=O)C[SiH3] -> CP(C)CC(=[OH+])C(=O)C[SiH2-] | 233 ± 9 | 260 ± 9
CP(C)CC(=O)C(=O)C[SiH3] -> C=[SiH2].CP(C)CC(=O)C=O | 226 ± 3 | 280 ± 3
CP(C)CC(=O)C(=O)C[SiH3] -> CP(C)/C=C(\O)C(=O)C[SiH3] | 18 ± 3 | 296 ± 3
CP(C)CC(=O)C(=O)C[SiH3] -> CP1CC(=O)C(C)(C[SiH3])O1 | -56 ± 3 | 343 ± 3
CS[C@@]12C[C@]1(C)CCS2 -> C=S.CC1=C(C)SCC1 | 75 ± 3 | 284 ± 3
CS[C@@]12C[C@]1(C)CCS2 -> C=C1CCSC(SC)C1 | -25 ± 3 | 304 ± 9
CS[C@@]12C[C@]1(C)CCS2 -> CSC1=CC1(C)CCS | 173 ± 3 | 314 ± 9
CS[C@@]12C[C@]1(C)CCS2 -> CCC1(C)CCSC1=S | -78 ± 3 | 319 ± 9
CSN(C(=O)F)[SiH](C)Br -> CS/N=C(\F)O[SiH](C)Br | 31 ± 3 | 86 ± 3
CSN(C(=O)F)[SiH](C)Br -> C=S.C[SiH](Br)/N=C(/O)F | 132 ± 3 | 203 ± 3
CSN(C(=O)F)[SiH](C)Br -> CSO/C(F)=N/[SiH](C)Br | 105 ± 3 | 240 ± 3
CSN(C(=O)F)[SiH](C)Br -> CSN(C#[O+])[Si-](C)Br.F | 269 ± 3 | 270 ± 3
CSN(C(=O)F)[SiH](C)Br -> C=S.C[SiH](Br)NC(=O)F | 54 ± 3 | 301 ± 3
CSN(C(=O)F)[SiH](C)Br -> CS[Si](C)(Br)NC(=O)F | -162 ± 3 | 325 ± 9
N=C=CC(N)S.O=C1CON1 -> N/C(=C\C(N)S)OC1=NOC1 | -62 ± 3 | 95 ± 3
N=C=CC(N)S.O=C1CON1 -> N=C=CC(S)NC(=O)CON | -124 ± 3 | 144 ± 3
C[C@@H](CO)[C@H](C)N(C)C -> C=C(C)C(C)N(C)C.O | 46 ± 3 | 311 ± 3
C[C@@H](CO)[C@H](C)N(C)C -> C.C=N[C@@H](C)[C@@H](C)CO | 33 ± 3 | 349 ± 9
C[C@@H](CO)[C@H](C)N(C)C -> CC[C@@H](O)[C@H](C)N(C)C | 4 ± 3 | 443 ± 3
C[C@@H](CO)[C@H](C)N(C)C -> CN[C@@H](C)[C@@H](C)[C@@H](C)O | -20 ± 3 | 452 ± 3
CC1=C(Cl)C(C)N1 -> C/C=C(\Cl)C(C)=N | -67 ± 2 | 121 ± 2
CC1=C(Cl)C(C)N1 -> C=CC(Cl)C(C)=N | -48 ± 2 | 317 ± 2
CC1=C(Cl)C(C)N1 -> C=C1[NH2+]C(C)[C-]1Cl | 202 ± 2 | 329 ± 2
CC1=C(Cl)C(C)N1 -> C/C(Cl)=C1\NC1C | 44 ± 2 | 341 ± 2
CC1=C(Cl)C(C)N1 -> CC1=NC(C)=C1Cl.[H][H] | 232 ± 2 | 346 ± 2
CC(=S)C1=CC[SiH2]C1 -> C=C(S)C1=CC[SiH2]C1 | 23 ± 2 | 247 ± 2
CC(=S)C1=CC[SiH2]C1 -> C1C/C(=C2\CS2)C[SiH2]1 | 65 ± 2 | 285 ± 9
CC(=S)C1=CC[SiH2]C1 -> C/C(S)=C1/C[Si@@H]2C[C@H]12 | 152 ± 2 | 289 ± 3
C=C=CC/C=C/C -> C#CCC(C)C=C | 5 ± 1 | 150 ± 1
C=C=CC/C=C/C -> C=C1[C@@H](C)[C@@H]2C[C@H]12 | -2 ± 1 | 158 ± 1
C=C=CC/C=C/C -> C#C[C@@H]1C[C@@H]1CC | 23 ± 1 | 196 ± 1
C=C=CC/C=C/C -> C=C[C@@H]1C[C@@H]1C=C | -19 ± 1 | 237 ± 1
C=C=CC/C=C/C -> C/C=C/C1C=C1C | 59 ± 1 | 312 ± 8
NC[C@@H]1CCON[C@H]1CBr -> C=C1CCONC1CBr.N | 55 ± 3 | 300 ± 3
NC[C@@H]1CCON[C@H]1CBr -> N=C(CBr)C(CN)CCO | -112 ± 3 | 321 ± 3
NC[C@@H]1CCON[C@H]1CBr -> NC[C@@H]1CCO[C@H]1NCBr | -125 ± 3 | 360 ± 3
NC[C@@H]1CCON[C@H]1CBr -> CBr.NCC1C=NOCC1 | 63 ± 3 | 440 ± 3
OC#CN(C=S)CF -> [O-]C=C=[N+](C=S)CF | 35 ± 2 | 241 ± 2
C=C(C)CC(=O)C(=O)CC#CC -> C=C(C)CC(=O)c1ccc(C)o1 | -150 ± 2 | 282 ± 2
C=C(C)CC(=O)C(=O)CC#CC -> C=C(C)CC(=O)/C(O)=C/C#CC | -9 ± 2 | 301 ± 2
O=COC1CC1=O -> C=CC(=O)OC=O | -149 ± 1 | 127 ± 1
O=COC1CC1=O -> C=COC=O.[C-]#[O+] | -90 ± 1 | 158 ± 9
O=COC1CC1=O -> O=C1C=C1.O=CO | 54 ± 1 | 170 ± 1